Calculated reactions, lowest barriers found (gas phase, no zero-point energy; products apart; machine-learned potential, ±0.6 kcal/mol)

reaction, reaction energy, barrier (kcal/mol)
C=CSC(C=C)N(C)C>>CN(C)/C=C/CCC=S  -7.0  19.8
C=CSC(C=C)N(C)C>>C/C=C/N(C)C.C=C=S  +16.6  34.8
C=CSC(C=C)N(C)C>>C=C=CN(C)C.C=CS  +32.6  44.5
C=CSC(C=C)N(C)C>>C=C=CN(C)C.CC=S  +29.9  47.0
C=CSC(C=C)N(C)C>>CC1CC=C(N(C)C)S1  -28.1  55.1
C=CSC(C=C)N(C)C>>CN(C)C1=CCCCS1  -26.1  58.3
C=CC(Br)S/C=C\S>>S=CC(S)C/C=C/Br  -0.3  29.6
C=CC(Br)S/C=C\S>>S=C[C@H]1CC[C@@H](Br)S1  -21.7  37.8
C=CC(Br)S/C=C\S>>C/C=C/Br.S=C=CS  +24.4  48.7
C=CC(Br)S/C=C\S>>Br.C=C=CS/C=C\S  +30.6  49.1
C=CC(Br)S/C=C\S>>C=CC(=S)Br.C=CS  +18.0  64.0